Calculated reactions, lowest barriers found (gas phase, electronic energies; relative to separate molecules; products apart, ions in contact; closed-shell steps only)

{"reactant": "CC(C)(C)C/C(O)=C/OC(F)(F)F", "reactions_kcal_mol": [{"product": "C=C(C)C.C=C(O)COC(F)(F)F", "reaction_energy": 24.6, "barrier": 64.1, "error": 0.9}, {"product": "CC(C)(C)CC(=O)COC(F)(F)F", "reaction_energy": -7.9, "barrier": 67.4, "error": 0.9, "type": "[1,3] hydrogen shift"}, {"product": "CC(C)(C)C.O=C=COC(F)(F)F", "reaction_energy": 32.6, "barrier": 95.6, "error": 0.9}, {"product": "CCC(C)(C)/C(O)=C/OC(F)(F)F", "reaction_energy": 1.3, "barrier": 129.2, "error": 0.9}]}

---

{"reactant": "CC#CC(O)NC", "reactions_kcal_mol": [{"product": "CC#CC=O.CN", "reaction_energy": 13.3, "barrier": 39.1, "error": 0.5, "type": "loss of methylamine"}, {"product": "C#CC.CNC=O", "reaction_energy": -2.4, "barrier": 54.1, "error": 0.5}, {"product": "C#CC.C/N=C\\O", "reaction_energy": 12.7, "barrier": 64.0, "error": 0.5}, {"product": "C/C=C1/OC1NC", "reaction_energy": 3.1, "barrier": 75.5, "error": 0.5}]}

---

{"reactant": "C/C=C(/C[C@@H](C)F)[C@@H](C)N", "reactions_kcal_mol": [{"product": "C=C/C(=C\\C)CC(C)F.N", "reaction_energy": 12.6, "barrier": 58.6, "error": 0.7, "type": "loss of ammonia"}]}

---

{"reactant": "CCC(C)(N)/C=C(\\N)ON=O", "reactions_kcal_mol": [{"product": "CCC(C)(N)CC(=N)ON=O", "reaction_energy": -5.4, "barrier": 47.1, "error": 0.8}, {"product": "CCC(C)(N)C#CN.O=NO", "reaction_energy": 36.4, "barrier": 54.9, "error": 0.8}, {"product": "C/C(N)=C\\C(=N)ON=O.CC", "reaction_energy": 9.7, "barrier": 63.6, "error": 0.8, "type": "loss of ethane"}]}

---

{"reactant": "CC#CCOC([O-])(OC)OC", "reactions_kcal_mol": [{"product": "CO.C[C-]=C=COC(=O)OC", "reaction_energy": 15.4, "barrier": 19.3, "error": 0.5, "type": "loss of methanol"}, {"product": "C/[C-]=C(/COC(=O)OC)OC", "reaction_energy": 13.3, "barrier": 26.0, "error": 0.5, "type": "[1,4] shift of a group"}, {"product": "CC#CCOC(=O)[O-].COC", "reaction_energy": -22.8, "barrier": 60.8, "error": 0.5}, {"product": "COCOC(=O)OC.[C-]#CC", "reaction_energy": 23.8, "barrier": 62.2, "error": 0.6}]}

---

{"reactant": "CC[C@@H](C#CO)[C@H]1CO1", "reactions_kcal_mol": [{"product": "C=COC(O)=C=CCC", "reaction_energy": -14.5, "barrier": 54.5, "error": 0.4}, {"product": "C=C.OC=C=CC1CO1", "reaction_energy": 19.0, "barrier": 55.9, "error": 0.4, "type": "loss of ethylene"}, {"product": "CC/C(C#CO)=C\\CO", "reaction_energy": -12.8, "barrier": 60.9, "error": 0.4}, {"product": "CC[C@@H](C=C=O)[C@H]1CO1", "reaction_energy": -30.1, "barrier": 60.9, "error": 0.4}]}

---

{"reactant": "CS/C=C(\\C)O", "reactions_kcal_mol": [{"product": "CSCC(C)=O", "reaction_energy": -10.2, "barrier": 55.1, "error": 0.4, "type": "[1,3] hydrogen shift"}, {"product": "CC#CSC.O", "reaction_energy": 28.7, "barrier": 77.2, "error": 0.4, "type": "loss of water"}, {"product": "C.CC(=O)C=S", "reaction_energy": 10.8, "barrier": 83.6, "error": 0.6, "type": "loss of methane"}]}

---

{"reactant": "C1=CC2CN2S1.C1=NCCOC1", "reactions_kcal_mol": [{"product": "C1=N[C@@H]([C@@H]2C[C@@H]3CN3S2)COC1", "reaction_energy": -21.9, "barrier": 37.1, "error": 0.9, "type": "addition"}, {"product": "C1=CN([C@@H]2C[C@H]3CN3S2)CCO1", "reaction_energy": -18.5, "barrier": 38.4, "error": 0.9, "type": "addition"}, {"product": "C1=C2CN2S[C@@H]1[C@H]1COCCN1", "reaction_energy": 9.0, "barrier": 55.2, "error": 0.9, "type": "addition"}, {"product": "C1=CN2CN3CCOC[C@@H]3[C@H]1S2", "reaction_energy": -25.7, "barrier": 61.4, "error": 2.2}]}

---

{"reactant": "C=NOCON1NN1", "reactions_kcal_mol": [{"product": "C=NOCO/N=[NH+]/[NH-]", "reaction_energy": -17.4, "barrier": 27.9, "error": 0.6, "type": "ring opening"}, {"product": "C=NOC[O-].N1=[NH+]N1", "reaction_energy": 36.8, "barrier": 68.4, "error": 0.6}]}

---

{"reactant": "C/C=N\\CC(C)=O", "reactions_kcal_mol": [{"product": "C=CN1CC1(C)O", "reaction_energy": 22.9, "barrier": 44.3, "error": 0.5}, {"product": "C=C1CNC(C)O1", "reaction_energy": 0.1, "barrier": 49.2, "error": 0.5}, {"product": "C/C=N\\C=C(/C)O", "reaction_energy": 5.0, "barrier": 62.0, "error": 0.5, "type": "[1,3] hydrogen shift"}, {"product": "C[C@@H]1C=N[C@H](C)O1", "reaction_energy": -5.9, "barrier": 63.3, "error": 0.5}, {"product": "C/C=[NH+]\\C=C(\\C)[O-]", "reaction_energy": 8.0, "barrier": 63.6, "error": 0.5, "type": "[1,2] hydrogen shift"}, {"product": "C=C(O)C/N=C\\C", "reaction_energy": 9.8, "barrier": 69.7, "error": 0.5, "type": "[1,3] hydrogen shift"}, {"product": "C=C=O.C=NCC", "reaction_energy": 28.9, "barrier": 72.2, "error": 0.5, "type": "loss of ketene"}]}

---

{"reactant": "CC=C=COCC(=N)Cl", "reactions_kcal_mol": [{"product": "C/C=C/C=[O+]\\[CH-]C(=N)Cl", "reaction_energy": 20.1, "barrier": 40.4, "error": 2.1, "type": "[1,4] hydrogen shift"}, {"product": "C=C(Cl)N/C(C=O)=C/C", "reaction_energy": -24.7, "barrier": 43.9, "error": 0.6, "type": "[3,3] sigmatropic shift"}, {"product": "C#CCC.N=C(Cl)C=O", "reaction_energy": 8.6, "barrier": 47.9, "error": 0.6}, {"product": "C/C=C\\C=O.N#CCCl", "reaction_energy": -17.3, "barrier": 61.9, "error": 0.7}]}

---

{"reactant": "C#CCC(=C=O)C(C)O", "reactions_kcal_mol": [{"product": "C#CCC#CO.CC=O", "reaction_energy": 46.1, "barrier": 51.6, "error": 0.4, "type": "loss of acetaldehyde"}, {"product": "C=C1CC(=C=O)C(C)O1", "reaction_energy": -25.9, "barrier": 59.1, "error": 0.4}, {"product": "C#CCC=C=O.CC=O", "reaction_energy": 15.1, "barrier": 61.0, "error": 0.4, "type": "loss of acetaldehyde"}, {"product": "C#CC[C@@H]1C(=O)O[C@@H]1C", "reaction_energy": -18.9, "barrier": 64.5, "error": 0.4}, {"product": "CC1OC=CCC1=C=O", "reaction_energy": -28.9, "barrier": 76.4, "error": 0.4}]}